[R]C=N with hydroxylamine (addition): computed barriers for 15 substituents R (electronic energies, gas phase; relative to separate molecules; closed-shell steps only; lowest routes found)

R = cyclopropyl: N=CC1CC1.NO → NOC(N)C1CC1

barrier, kcal/mol
N=CCO.NO → NOC(N)CO: 36.1 ± 0.5
N=CC(F)(F)F.NO → NOC(N)C(F)(F)F: 37.5 ± 0.6
COC=N.NO → COC(N)ON: 37.9 ± 0.4
N=CC1CC1.NO → NOC(N)C1CC1: 38.5 ± 0.6
N=CF.NO → NOC(N)F: 39.6 ± 0.4
CC(C)(C)C=N.NO → CC(C)(C)C(N)ON: 40.6 ± 0.6
COCC=N.NO → COCC(N)ON: 41.3 ± 0.5
CCC=N.NO → CCC(N)ON: 41.5 ± 0.4
C=N.NO → NCON: 42.2 ± 0.3
C#CCC=N.NO → C#CCC(N)ON: 42.4 ± 0.6
N=CCC(=O)O.NO → NOC(N)CC(=O)O: 43.3 ± 0.6
N=Cc1ccc(C(F)(F)F)cc1.NO → NOC(N)c1ccc(C(F)(F)F)cc1: 43.7 ± 1.0
N=CC=O.NO → NOC(N)C=O: 44.6 ± 0.4
N=COC(F)(F)F.NO → NOC(N)OC(F)(F)F: 44.9 ± 0.6
N=CBr.NO → NOC(N)Br: 48.2 ± 0.4